Substituent effects on [R]CC=O with methanethiolate (hydrogen transfer between molecules), computed (gas phase, electronic energies; relative to the pair in contact; products in contact; lowest routes found; machine-learned potential)

R = 4-fluorophenyl: C[S-].O=CCc1ccc(F)cc1 → CS.[O-]/C=C\c1ccc(F)cc1

| R | barrier (kJ/mol) | reaction energy (kJ/mol) |
|---|---|---|
| 4-(trifluoromethyl)phenyl | 18 ± 4 | -28 ± 4 |
| ethynyl | 25 ± 2 | -13 ± 2 |
| trifluoromethyl | 30 ± 3 | -1 ± 3 |
| methylthio | 32 ± 2 | 4 ± 2 |
| 4-fluorophenyl | 45 ± 4 | -18 ± 4 |
| H | 60 ± 1 | 45 ± 2 |
| benzyl | 62 ± 4 | 38 ± 4 |